Computed barriers for different R in [R]C=[N+]=[N-] with isoprene ([3+2] cycloaddition) (electronic energies, gas phase; relative to separate molecules; lowest routes found; ±0.8 kcal/mol)

R = acetamido: C=CC(=C)C.CC(=O)NC=[N+]=[N-] → C=C(C)[C@H]1C[C@H](NC(C)=O)N=N1

| R | barrier (kcal/mol) | reaction energy (kcal/mol) |
|---|---|---|
| acetoxy | 8.1 | -46.1 |
| acetamido | 10.9 | -40.8 |
| H | 14.6 | -33.8 |
| difluoromethyl | 14.8 | -36.2 |
| oxiranyl | 15.8 | -35.2 |